Lowest calculated barriers found (gas phase, electronic energies; reactants and products apart; closed-shell steps only; from a machine-learned potential)

reaction, reaction energy, barrier (kcal/mol)
CCC#CC(CC)(CN)OC -> C=O.CCC=C=C(CC)CN | 11.8 ± 0.8 | 47.9 ± 0.8
CCC#CC(CC)(CN)OC -> CCC1=CC(CN)(OC)CC1 | -28.7 ± 0.8 | 76.2 ± 0.8
CCC#CC(CC)(CN)OC -> C#CCC.CC/C(=C/N)OC | 21.6 ± 0.8 | 85.5 ± 0.8
CCC#CC(CC)(CN)OC -> CCC(C=C1CC1)(CN)OC | 9.5 ± 0.8 | 106.4 ± 0.8
N=C(Cl)SC(O)=S -> Cl.N=C=S.O=C=S | -17.5 ± 0.5 | 26.3 ± 0.5
N=C(Cl)SC(O)=S -> N#CCl.OC(=S)S | 13.4 ± 0.5 | 27.9 ± 0.5
N=C(Cl)SC(O)=S -> NC(=S)Cl.O=C=S | -25.7 ± 0.5 | 28.3 ± 0.5
N=C(Cl)SC(O)=S -> OC(=S)NC(=S)Cl | -11.7 ± 0.5 | 29.0 ± 0.5
N=C(Cl)SC(O)=S -> N=C(Cl)SC(=O)S | -4.2 ± 0.5 | 29.9 ± 0.5
N=C(Cl)SC(O)=S -> N=C(S)Cl.O=C=S | -16.4 ± 0.5 | 38.7 ± 0.5
N=C(Cl)SC(O)=S -> N=C=S.OC(=S)Cl | 2.3 ± 0.5 | 48.3 ± 0.5
C=C=C(O)/N=C(\N)CC -> C=C/C(O)=N\C(=N)CC | -22.0 ± 0.6 | 14.6 ± 0.6
C=C=C(O)/N=C(\N)CC -> C=C=C=NC(=N)CC.O | 27.9 ± 0.6 | 42.0 ± 0.7
C=C=C(O)/N=C(\N)CC -> CCC(=N)N1C(C)=C1O | 38.4 ± 0.6 | 49.6 ± 0.7
C=C=C(O)/N=C(\N)CC -> C=C/C(O)=N\C1(N)CC1 | -2.1 ± 0.6 | 54.3 ± 0.6
BC[C@](CN)(CO)[C@H](C)C[SiH3] -> BC[C@H](CO)[C@H](C)C[SiH3].C=N | 20.3 ± 0.8 | 100.9 ± 0.8
C/C(Cl)=C\CF.C=CC#CCF -> C[C@]1(Cl)C(CF)=C=CC[C@@H]1CF | -17.8 ± 0.8 | 32.2 ± 0.8
C/C(Cl)=C\CF.C=CC#CCF -> C[C@H](C#CCF)[C@](C)(Cl)/C=C/F | -24.2 ± 0.8 | 36.6 ± 0.9
C/C(Cl)=C\CF.C=CC#CCF -> C=C=C=C(CF)C(C)(Cl)CCF | -18.9 ± 0.8 | 40.2 ± 0.8
CC#CC(=S)OC -> CC#CC(=O)SC | -13.2 ± 0.5 | 50.1 ± 0.5
CC#CC(=S)OC -> C=C=C=C(S)OC | 22.7 ± 0.5 | 55.4 ± 0.5
CC#CC(=S)OC -> C=O.CC=C=C=S | 24.6 ± 0.5 | 61.8 ± 0.5
CC#CC(=S)OC -> C=CC1=C(OC)S1 | 28.7 ± 0.5 | 77.2 ± 0.5
CC#CC(=S)OC -> C=C=C=C=S.CO | 35.7 ± 0.5 | 79.8 ± 0.5
C/C(F)=C(/Cl)N=S -> C=C(F)/C(Cl)=N\S | -17.2 ± 2.1 | 11.4 ± 2.1
CC/C(N)=C(/N)Cl -> CCC(N)=C=N.Cl | 30.6 ± 0.5 | 45.0 ± 0.5
CCC(=C=O)C1(N)CN1N -> CCC1=C(N)CN(N)C1=O | -57.0 ± 0.7 | 15.7 ± 0.7
CCC(=C=O)C1(N)CN1N -> CCC(=C=O)C(C)(N)N=N | -18.6 ± 0.7 | 49.6 ± 2.1
CCC(=C=O)C1(N)CN1N -> CCC(=C=O)C(=N)CNN | -16.7 ± 0.7 | 50.3 ± 0.7
CCC(=C=O)C1(N)CN1N -> CCC(=C=O)C1(N)[CH-]N1[NH3+] | 54.1 ± 0.7 | 61.4 ± 0.7
CCC(=C=O)C1(N)CN1N -> CCC#CO.N=C1CN1N | 58.8 ± 0.7 | 63.4 ± 0.7
CCC(=C=O)C1(N)CN1N -> CCC=C=O.N=C1CN1N | 29.2 ± 0.7 | 73.2 ± 0.8
CC(S)/C=N/O.C[C@H]1C[C@]12NO2 -> CC(/C=N/O)SN.CC1CC1=O | -41.2 ± 0.8 | 21.3 ± 0.9
C#CC(N)(O)O.C=C=CCC=C -> C#C[C@](N)(O)O[C@H](C)CC=C=C | -18.2 ± 0.8 | 48.4 ± 0.8
C#CC(N)(O)O.C=C=CCC=C -> C#CC(N)(O)OCCCC=C=C | -13.6 ± 0.8 | 56.4 ± 0.8
C#CCl.C1=C(C2CN2)P1 -> C=C(Cl)[C@H]1P=C1[C@H]1CN1 | -56.6 ± 0.6 | 20.8 ± 0.6